Isomers by computed energy, kcal/mol (gas phase, electronic energies; best shapes found; ±0.7 kcal/mol)

isomer,energy
CC(C)/N=C1\O[C@@H](C)[C@@H]1F,0.0
CC(C)N=C=C(F)C(C)O,16.6
CC(C)[NH+]=C=C(F)C(C)[O-],66.7

isomer,energy
COC(=O)C1=CCSC1O,0.0
COC(=O)/C(=C/O)C1CS1,9.2
COC(=O)/C(C=O)=C/CS,10.0
COC(=O)C(/C=C\S)=C/O,10.8
COC(=O)C(C=O)/C=C\S,13.6
COC(=O)C1=CCSOC1,18.0
CO/C(O)=C(\C=O)C1CS1,22.6
C=C/C(=C\OS)C(=O)OC,37.6